Calculated relative energies of isomers, kcal/mol (electronic energies, gas phase; best shapes found)

CN1SCCC1(O)C=O < C[N+](=O)/C(=C/[O-])CCS < CN(O)C1(C=O)CCS1 < CN1O[C@H](O)[C@@]12CCS2 < CN(O)/C(=C/O)CC=S
0.0, 33.4 ± 0.6, 37.8 ± 0.6, 43.9 ± 0.6, 49.7 ± 0.6

CC1CC(N)=C(CO)N1 < C=CC/C(N)=C(\N)CO < CC(C)NC(=C=N)CO < C=C(N)[C-](CO)/[NH+]=C/C
0.0, 14.4 ± 0.6, 25.2 ± 0.6, 36.6 ± 0.6

C/C(=C/CCC=O)CO < C=C[C@]1(C)CO[C@@H](C)O1 < C=COC(C)(C=C)CO
0.0, 1.9 ± 0.4, 19.1 ± 0.4

CONC(=S)C(C)(C)S < CO/N=C(/S)C(C)(C)S < CONC1(S)SC1(C)C
0.0, 2.8 ± 0.6, 10.2 ± 0.6

C=CN=C=C=C=O < C=C1N=C1C=C=O < C=C1C(=N)C1=C=O < C=C1NC1=C=C=O < N=C1CC1=C=C=O < C=C1OC#CC1=N
0.0, 20.2 ± 0.5, 27.6 ± 0.5, 38.7 ± 0.5, 41.3 ± 0.5, 81.9 ± 0.6

O=C/C=C/Cl < ClC1C=CO1 < Cl[C@H]1[C@@H]2O[C@H]12 < ClC1=[O+][CH-]C1
0.0, 26.8 ± 0.4, 58.4 ± 0.4, 68.0 ± 0.4

CC(C=N)(CN)NN < N=CCC(CN)NN < NC[C@]1(NN)C[C@@H]1N
0.0, 3.5 ± 0.6, 13.8 ± 0.6

C=CNC1COCOC1=O < C=CNC(C=O)COC=O < C/C=[NH+]\C1=C([O-])OCOC1 < C=C/N=C/C(=O)OCOC < C=CNC1=C(O)OCOC1 < N=CCOC1=CCOCO1 < C=CNC(=C=O)COCO
0.0, 4.7 ± 0.7, 13.5 ± 0.7, 15.5 ± 0.7, 17.7 ± 0.7, 23.5 ± 0.7, 33.9 ± 0.7

O=C/C(Cl)=C1\C(Cl)=CC1Cl < C=C(Cl)/C(=C/Cl)C(Cl)=C=O < O=C=C(Cl)C1=C(Cl)CC1Cl < O=C1C(Cl)=C2[C@H](Cl)C[C@]12Cl < O=C/C(Cl)=C1/[C@@]2(Cl)C[C@@]12Cl
0.0, 0.4 ± 0.7, 2.3 ± 0.7, 20.2 ± 0.7, 29.1 ± 0.7

C=C1CC=C1OCO < CC1=CC=C1OCO < OCOC1=C2CC2C1
0.0, 33.6 ± 0.3, 41.1 ± 0.3